Calculated reaction energies (electronic energies, gas phase; relative to separate molecules; closed-shell steps only; ±0.8 kcal/mol)

Start: C#CCNC(C)=O.C=CC(=C)OC
→ C=C(OC)C(C)C=C=CNC(C)=O: energy change -27.5 kcal/mol

Start: C=CC(=C)OC.NC(=O)Cc1ccco1
→ CO/C(C)=C/CC1C=C/C(=C/C(N)=O)O1: energy change -13.4 kcal/mol

Start: C=C(C)NC(C)=O.C=CN(C)C
→ C=C(C)NC(=C)OCCN(C)C: energy change +14.8 kcal/mol

Start: C=CN(C)C.COCC(N)=O
→ CO/C=C(\N)OC(C)N(C)C: energy change +10.0 kcal/mol
→ COCC(=N)OCCN(C)C: energy change +3.6 kcal/mol
→ CCC(OCC(N)=O)N(C)C: energy change -27.0 kcal/mol
→ COCC(=O)NCCN(C)C: energy change -13.7 kcal/mol

Start: C=CN(C)C.CC(N)=O
→ CC(=N)OC(C)N(C)C: energy change -5.6 kcal/mol
→ C=C(N)OCCN(C)C: energy change +14.3 kcal/mol

Start: C=CN(C)C.NC(=O)CCCl
→ CC(OC(=N)CCCl)N(C)C: energy change -5.5 kcal/mol
→ CN(C)CCOC(=N)CCCl: energy change +3.0 kcal/mol
→ CN(C)CCNC(=O)CCCl: energy change -16.2 kcal/mol
→ C=C(N(C)C)C(N)(O)CCCl: energy change +5.3 kcal/mol
→ CN(C)CCC(CCl)C(N)=O: energy change -20.6 kcal/mol
→ CN(C)CCC(Cl)CC(N)=O: energy change -22.1 kcal/mol
→ CN(C)C(CCCCl)C(N)=O: energy change -20.0 kcal/mol